Lowest calculated barriers found (gas phase, no zero-point energy; closed-shell steps only)

{"reactant": "N=C(CC1CCC1)c1ccc(N)cc1", "reactions_kcal_mol": [{"product": "N=C1C=CC(C(=N)CC2CCC2)=CC1", "barrier": 89.1, "reaction_energy": 29.1, "error": 2.2}]}